[1,3] hydrogen shift, calculated barrier (gas phase, no zero-point energy; closed-shell steps only; from a machine-learned potential, ±3 kJ/mol)

(barrier; kJ/mol)
CC1(C)C=CCC(O)=N1>>CC1(C)C=CCC(=O)N1  141
Cc1ncccn1>>C=C1N=CC=CN1  311
CS(=O)c1ccnc([SiH3])n1>>[CH2-][S+](O)c1ccnc([SiH3])n1  219
N#Cc1nccc(CO)n1>>N#CC1=NC=C/C(=C\O)N1  312
CC(C)=C=C(O)Cl>>C=C(C)/C=C(/O)Cl  272
N#CCc1ccnc(Cl)n1>>N#C/C=C1\C=CN=C(Cl)N1  266